Loss of hydrogen, calculated reaction energy and barrier (electronic energies, gas phase; products apart, ions in contact; closed-shell steps only; from a machine-learned potential)

(reaction energy, barrier; kcal/mol)
CC1=C(O)SCC1 → C=C1CCSC1=O.[H][H]: 17.4 ± 0.5, 61.3 ± 0.5
CC/C=C(\O)C(F)Cl → C/C=C\C(=O)C(F)Cl.[H][H]: 27.7 ± 0.6, 65.0 ± 0.6
C=[O+]CO → C=[O+]C=O.[H][H]: 33.3 ± 0.2, 94.2 ± 0.2
C[C@@H]1O[Si@@H]1O → CC1O[Si]1=O.[H][H]: 48.1 ± 0.3, 64.9 ± 0.3
C=[O+]CO → COC#[O+].[H][H]: 22.8 ± 0.2, 94.7 ± 0.5
NCC(O)[SiH2]N → NC[C@@H]1O[Si@H]1N.[H][H]: 16.2 ± 0.4, 55.7 ± 0.4